Isomers, calculated energies in eV (electronic energies, gas phase; best shapes found)

CC(=N)N(C)C(C)O < CC(=N)C(O)N(C)C < CC(=N)C(C)N(C)O < C/C(N)=C(/C)N(C)O < C[C@H]1N(C)O[C@@]1(C)N
0.00, 0.36 ± 0.02, 1.71 ± 0.02, 1.83 ± 0.02, 1.84 ± 0.02

CSC[S-] < [CH2-]SSC < CS[CH-]S
0.00, 0.86 ± 0.01, 1.41 ± 0.01

C#C[C@]12CC(=C)[C@H]1C[C@@H](Br)O2 < C=C1CC=C=C2O[C@H](Br)C[C@H]12 < BrC1CC=C2CC=C=C(C2)O1
0.00, 0.05 ± 0.03, 0.62 ± 0.03

C=COC(=S)N(S)C=C=CC < CC1=C=CN2S[C@H](C)O[C@@H]2S1 < C=COC1SC(C)=C=CN1S
0.00, 0.18 ± 0.03, 0.83 ± 0.03

CNC1NCOP(N(C)C)S1 < CN/C=[NH+]/COP([S-])N(C)C < C/N=C\NCOP(S)N(C)C
0.00, 0.48 ± 0.03, 0.55 ± 0.03

C[C@H]1O[C@H]2CCC[C@@H]1C2 < C[C@H]1OC[C@@H]2CCC[C@@H]21 < C=CCC(CC)C(C)=O < C=CC[C@H]1CCO[C@@H]1C < C=CC[C@@H](C=C)[C@@H](C)O ≈ C=CC/C(=C\C)CCO
0.00, 0.11 ± 0.02, 0.61 ± 0.02, 0.88 ± 0.02, 1.29 ± 0.02, 1.29 ± 0.02

Fc1ccc(C[S-])cc1 < FC1C=CC(=C[S-])C=C1 < C=C1C=CC(F)([S-])C=C1 < Fc1ccc([CH-]S)cc1 < Fc1[c-]cc(CS)cc1 < [CH2-]Sc1ccc(F)cc1
0.00, 0.24 ± 0.03, 0.69 ± 0.03, 1.02 ± 0.03, 1.69 ± 0.03, 1.87 ± 0.03

CN(Cc1cccs1)[N+](=O)[O-] < C/N=[N+](\[O-])OCc1cccs1 < CN(CC1=CC=CS1=O)N=O ≈ CO/[N+]([O-])=N/Cc1cccs1 < CN1C/C(=C\C=C/[S-])O[N+]1=O
0.00, 0.54 ± 0.03, 0.61 ± 0.03, 0.61 ± 0.03, 3.15 ± 0.09

CC#C[Si](O)(O)NC < CC#CN(C)[SiH](O)O < CC#C[SiH](O)N(C)O < C/C=C1/ON(C)[SiH]1O
0.00, 1.02 ± 0.02, 3.64 ± 0.02, 3.82 ± 0.02

O=C1CCCC=C(Br)C1 < C=C(Br)C1=C(O)CCC1 < CCCC1=C(Br)CC1=O < OC12CCCC1=C(Br)C2 < Br[C@H]1C[C@@]23CCC[C@@]12O3
0.00, 0.19 ± 0.03, 0.73 ± 0.03, 1.16 ± 0.03, 1.55 ± 0.03